Computed reactant, transition state and product (gas phase, no zero-point energy; from a machine-learned potential, ±3 kJ/mol)

O=S(=O)(Cl)CB(O)O.[Cl-] → O=S([O-])Cl.OB(O)CCl (substitution at carbon)

13
reactant, positions in Å
C 0.366 0.146 0.255
S -0.276 -1.225 1.106
O -0.008 -2.429 0.375
O -1.589 -0.982 1.596
Cl 0.936 -1.327 2.773
B -0.266 0.302 -1.230
O -0.358 1.512 -1.771
O -0.647 -0.792 -1.959
H 1.441 -0.025 0.171
H 0.211 1.050 0.847
H -0.029 2.239 -1.168
H -0.507 -1.616 -1.485
Cl 0.740 3.421 0.226

13
transition state, 106 kJ/mol above the reactant
C 0.342 0.628 0.254
S -0.450 -1.349 1.114
O -0.244 -2.507 0.260
O -1.710 -1.277 1.810
Cl 1.032 -1.631 2.709
B -0.181 0.481 -1.267
O -0.553 1.574 -1.970
O -0.291 -0.718 -1.887
H 1.322 0.306 0.567
H -0.233 1.133 1.013
H -0.202 2.354 -1.511
H -0.136 -1.484 -1.319
Cl 1.321 2.764 -0.037

13
product, -20 kJ/mol relative to the reactant
C 0.365 1.172 0.035
S -1.400 -1.650 1.995
O -1.568 -1.371 0.569
O -1.763 -2.997 2.377
Cl 0.990 -1.697 2.143
B 0.396 0.563 -1.434
O 1.052 1.194 -2.452
O -0.232 -0.594 -1.712
H 0.858 0.517 0.752
H -0.652 1.330 0.387
H 1.443 2.010 -2.125
H -0.670 -0.983 -0.935
Cl 1.194 2.777 0.136

Bond lengths, start to saddle to product (Å; atoms in order): C1–S2 1.74, 2.30, 3.86; C1–Cl13 3.30, 2.37, 1.81


CCSC(=O)N(C)C[SiH3] → CCSC1O[SiH2]CN1C

22
reactant, positions in Å
C 1.523 2.835 -0.731
C 2.279 1.614 -0.246
S 1.722 0.074 -1.010
C 0.265 -0.194 -0.015
O -0.018 0.561 0.907
N -0.488 -1.265 -0.328
C -0.188 -2.201 -1.390
C -1.660 -1.566 0.478
Si -2.105 -0.414 1.914
H 1.926 3.732 -0.259
H 0.470 2.755 -0.469
H 1.610 2.944 -1.810
H 2.185 1.488 0.830
H 3.337 1.668 -0.500
H 0.660 -1.863 -1.977
H -1.050 -2.293 -2.049
H 0.039 -3.183 -0.974
H -1.548 -2.571 0.899
H -2.535 -1.612 -0.181
H -1.156 -0.434 3.035
H -2.533 0.934 1.516
H -3.332 -1.102 2.406

22
transition state, 206 kJ/mol above the reactant
C 0.505 2.896 -0.329
C 1.699 1.962 -0.255
S 1.425 0.387 -1.106
C 0.394 -0.400 0.055
O 0.356 0.044 1.304
N 0.042 -1.691 -0.148
C -0.030 -2.182 -1.511
C -1.071 -2.061 0.753
Si -1.332 -0.357 1.586
H 0.734 3.825 0.192
H -0.369 2.443 0.135
H 0.258 3.129 -1.363
H 1.979 1.735 0.769
H 2.567 2.379 -0.765
H 0.907 -1.997 -2.031
H -0.850 -1.694 -2.048
H -0.203 -3.253 -1.477
H -0.748 -2.825 1.459
H -1.890 -2.443 0.143
H -1.123 -0.657 3.041
H -1.320 0.151 -0.075
H -2.534 0.514 1.717

22
product, -38 kJ/mol relative to the reactant
C 0.880 2.590 -1.597
C 1.615 2.057 -0.379
S 1.717 0.251 -0.305
C 0.047 -0.087 0.299
O -0.079 0.259 1.660
N -0.217 -1.509 0.134
C -0.485 -1.866 -1.249
C -1.306 -1.917 1.031
Si -0.844 -0.916 2.538
H 0.867 3.680 -1.589
H -0.154 2.246 -1.619
H 1.363 2.255 -2.514
H 1.163 2.401 0.551
H 2.650 2.396 -0.379
H 0.349 -1.561 -1.878
H -1.403 -1.391 -1.621
H -0.602 -2.945 -1.318
H -1.291 -2.999 1.150
H -2.294 -1.628 0.638
H 0.062 -1.597 3.476
H -0.663 0.534 -0.270
H -1.975 -0.344 3.288

Changing bonds at start, saddle and product (Å; atoms numbered as listed): Si9–H21 1.47, 1.74, 3.17; C4–H21 3.38, 1.80, 1.10; O5–Si9 2.51, 1.76, 1.65